Computed reactions, easiest found (electronic energies, gas phase; reactants and products apart; closed-shell steps only; machine-learned potential, ±0.6 kcal/mol)

**C=CCCl.CS**

| product | barrier (kcal/mol) | reaction energy (kcal/mol) |
|---|---|---|
| CSC(C)CCl | 43.6 | -26.1 |
| CSCCCCl | 46.8 | -24.4 |
| C=CCSC.Cl | 50.4 | -6.3 |
| SCCCCCl | 82.9 | -25.7 |


**CO.ClC/C=C/C1CC1**

| product | barrier (kcal/mol) | reaction energy (kcal/mol) |
|---|---|---|
| COC(CCCl)C1CC1 | 54.5 | -17.3 |
| COC(CCl)CC1CC1 | 55.5 | -16.3 |


**CC#C/C=C/CCl.CO**

| product | barrier (kcal/mol) | reaction energy (kcal/mol) |
|---|---|---|
| CO/C(C)=C/C=C/CCl | 49.8 | -34.0 |
| COC(C)=C=CCCCl | 55.1 | -16.9 |
| CC#CCC(CO)CCl | 86.0 | -25.7 |


**CO.ClC/C=C/C1CO1**

| product | barrier (kcal/mol) | reaction energy (kcal/mol) |
|---|---|---|
| CO[C@H](CCCl)[C@@H]1CO1 | 53.1 | -18.1 |
| CO[C@H](CCl)C[C@@H]1CO1 | 54.1 | -16.3 |


**CC(=O)/C=C/CCl.CO**

| product | barrier (kcal/mol) | reaction energy (kcal/mol) |
|---|---|---|
| COC(CCl)CC(C)=O | 40.6 | -17.2 |
| COC(CCCl)C(C)=O | 56.4 | -15.6 |
| C=CCCl.COC(C)=O | 68.8 | -11.0 |
| CC(=O)[C@H](O)[C@@H](C)CCl | 79.9 | -31.3 |
| CC(=O)CC(CO)CCl | 81.2 | -27.2 |


**CO.ClC/C=C\c1ccncc1**

| product | barrier (kcal/mol) | reaction energy (kcal/mol) |
|---|---|---|
| COC(CCCl)c1ccncc1 | 54.8 | -17.6 |


**CO.CO/C=C\CCl**

| product | barrier (kcal/mol) | reaction energy (kcal/mol) |
|---|---|---|
| COC.O/C=C\CCl | 69.4 | -2.0 |
| CO[C@H](O)[C@H](C)CCl | 77.4 | -35.9 |


**CO.O=C/C=C/CCl**

| product | barrier (kcal/mol) | reaction energy (kcal/mol) |
|---|---|---|
| COC(O)/C=C/CCl | 33.7 | -11.2 |
| O/C=C\C(CO)CCl | 49.6 | -18.1 |
| COC(C=O)CCCl | 54.5 | -15.0 |
| COC(/C=C/O)CCl | 62.4 | -7.6 |


**CO.ClC/C=C/c1ccncc1**

| product | barrier (kcal/mol) | reaction energy (kcal/mol) |
|---|---|---|
| COC(CCCl)c1ccncc1 | 54.4 | -16.3 |


**CO.OB(O)/C=C/CCl**

| product | barrier (kcal/mol) | reaction energy (kcal/mol) |
|---|---|---|
| COC(CCl)CB(O)O | 48.4 | -14.4 |
| C=CCCl.OCB(O)O | 66.7 | +0.7 |
| C[C@H](B(O)O)[C@H](O)CCl | 73.7 | -27.9 |
| COB(O)/C=C/CCl.O | 76.5 | -1.7 |
| C/C(=C\CCl)B(O)O.O | 96.3 | -12.8 |


**CC(C)/C=C/CCl.CO**

| product | barrier (kcal/mol) | reaction energy (kcal/mol) |
|---|---|---|
| COC(CCCl)C(C)C | 52.3 | -17.8 |
| CC(C)[C@H](C)[C@@H](O)CCl | 86.2 | -25.8 |


**CN=[N+]=[N-].ClC/C=C\C1CO1**

| product | barrier (kcal/mol) | reaction energy (kcal/mol) |
|---|---|---|
| CN1N=N[C@H]([C@@H]2CO2)[C@@H]1CCl | 17.8 | -29.4 |
| CN1N=N[C@H](CCl)[C@@H]1[C@H]1CO1 | 18.8 | -30.0 |